Computed activation energies (gas phase, no zero-point energy)

reactant: CS(=O)CC[N+](C)(C)[O-]
product: CN(C)CCS(C)(=O)=O
barrier: 37.0 ± 0.6 kcal/mol

reactant: CS(=O)CC[N+](C)(C)[O-]
product: CS(=O)C[CH-][N+](C)(C)O
barrier: 44.9 ± 0.6 kcal/mol

reactant: CS(=O)CC[N+](C)(C)[O-]
product: C=[N+](C)CCS(C)=O.[OH-]
barrier: 47.0 ± 0.6 kcal/mol

reactant: CS(=O)CC[N+](C)(C)[O-]
product: C=C.CN(C)[O-].C[S+]=O
barrier: 50.0 ± 2.1 kcal/mol

reactant: CS(=O)CC[N+](C)(C)[O-]
product: C=C.CN(C)OS(C)=O
barrier: 52.0 ± 0.6 kcal/mol

reactant: CS(=O)CC[N+](C)(C)[O-]
product: C=C.C=S=O.CN(C)O
barrier: 57.4 ± 0.7 kcal/mol

---

reactant: C=C(CCS)N(C)S
product: C/C(CCS)=[N+](\C)[S-]
barrier: 26.3 ± 0.6 kcal/mol

reactant: C=C(CCS)N(C)S
product: CN(S)C1(C)CCS1
barrier: 33.7 ± 0.6 kcal/mol

reactant: C=C(CCS)N(C)S
product: C/N=C(/CS)CCS
barrier: 56.0 ± 0.6 kcal/mol

reactant: C=C(CCS)N(C)S
product: C=C([CH-]CS)[NH+](C)S
barrier: 76.2 ± 0.6 kcal/mol